Isomers, calculated energies in kcal/mol (gas phase, no zero-point energy; best shapes found; from a machine-learned potential, ±0.6 kcal/mol)

CC(C)=CC(=N)C(C)C < C=C(C)/C=C(\N)C(C)C < CC(C)=CC(N)=C(C)C < CC1=CC(N)(C(C)C)C1
0.0, 1.5, 1.6, 14.0

O=[N+]([O-])CC(O)(O)O < O=NOCC(O)(O)O < [O-]/[N+](O)=C\C(O)(O)O < [O-]/[N+](O)=C/C(O)(O)O < O=C(O)C[N+]([O-])(O)O
0.0, 2.5, 14.2, 18.6, 37.9

NN1C=COC1Cl < NN1C=C(Cl)OC1 < N=[N+]1[CH-]C(Cl)OC1 < NN1[CH-][O+]=C(Cl)C1
0.0, 11.7, 16.0, 50.3

CC(=O)NCC(O)(O)Br < C/C(O)=N\CC(O)(O)Br < C=C(O)NCC(O)(O)Br
0.0, 14.7, 28.4

C=C(C)[C@@]1(C)C[C@H](C)C=NN1 < C=C1CC(CN=N)CC1(C)C < C=C(C)C(=C)CC(C)/C=N/N < C=C(C)C(=C)CC(C)CN=N
0.0, 7.4, 16.5, 21.4

CC(C)(CCl)C(=O)O < C=C(C)C(O)(O)CCl < CC1(C)OC1(O)CCl < C[C@@]1(O)C[C@]1(O)CCl
0.0, 25.8, 34.4, 39.2

N#C[C@@]1(F)CC[C@](S)(Cl)O1 < CCC(F)(C#N)OC(=S)Cl < CCC(F)=C=NSC(=O)Cl
0.0, 9.7, 31.5

CC(=O)/N=C\C(=N)Cl < CC1=NC=C(Cl)NO1 < C=C1NC=C(Cl)NO1
0.0, 38.8, 51.1

C[C@@H]1CN(CO)[C@H](Br)O1 < C[C@@H]1CN[C@@H](O)[C@H](Br)O1 < C[C@@H]1CN(O)C[C@H](Br)O1 < C=CCN(O)CC(O)Br
0.0, 3.8, 36.6, 53.3

O=C1CCOC(F)=C1Br < OC1=CCOC(F)=C1Br < CC1O/C1=C(\Br)C(=O)F < O=C1C[C@@H]2O[C@H](F)[C@]12Br
0.0, 16.4, 19.9, 26.6